Calculated reactions (electronic energies, gas phase; closed-shell steps only)

From CCN[C@H]1C[C@@H]1NC

| product | barrier (kcal/mol) |
|---|---|
| CCNCC/C=N/C | 52.5 ± 0.6 |
| CC/N=C/CCNC | 54.5 ± 0.7 |
| CCNC(C)/C=N/C | 58.2 ± 0.6 |
| CC/N=C/C(C)NC | 59.0 ± 0.6 |

From COC1CC=CC1

| product | barrier (kcal/mol) |
|---|---|
| C1=CCC=C1.CO | 66.2 ± 0.3 |
| C1C[C@H]2C[C@@H]1CO2 | 67.6 ± 2.0 |
| C=CC(C)CC=O | 100.0 ± 0.3 |